Easiest reactions found, calculated (gas phase, no zero-point energy; products apart)

reactant: CC(C)C1(P)CNO1
product: C=N.CC(C)C(=O)P
reaction energy: -31.9 ± 0.6 kcal/mol
barrier: 33.9 ± 2.1 kcal/mol

reactant: CC(C)C1(P)CNO1
product: CC(C)C(=P)CNO
reaction energy: -9.3 ± 0.6 kcal/mol
barrier: 44.6 ± 0.6 kcal/mol

reactant: CC(C)C1(P)CNO1
product: CC(C)C1=CNO1.P
reaction energy: 23.6 ± 0.6 kcal/mol
barrier: 62.4 ± 0.6 kcal/mol